Loss of formic acid: 5 computed examples (gas phase, no zero-point energy; products apart; closed-shell steps only; ±3 kJ/mol)

barrier, reaction energy in kJ/mol
C[C@@H](N)[C@@](C)(N)OC=O>>CC(=N)C(C)N.O=CO  80  69
C[C@@H](N)[C@@](C)(N)OC=O>>C/C(N)=C(/C)N.O=CO  132  83
O=COC1(OO)CNCO1>>O=CO.OOC1=CNCO1  143  121
CC/C=C(\Cl)OC=O>>CCC#CCl.O=CO  267  125
CCC(C)(CC)C(O)O>>CCC(C)CC.O=CO  341  4